[R]C#N with 1,3-butadiene ([4+2] cycloaddition): calculated barriers against R (electronic energies, gas phase; relative to separate molecules; lowest routes found; ±3 kJ/mol)

R = 4-pyridyl: C=CC=C.N#Cc1ccncc1 → C1=CCC(c2ccncc2)=NC1

R,barrier / kJ/mol,reaction energy / kJ/mol
carboxymethyl,117,-109
isopropenyl,130,-100
oxiranyl,116,-116
4-pyridyl,120,-106
2-hydroxyethyl,116,-104
carbamoyl,92,-143